Isomers, calculated energies in kJ/mol (gas phase, electronic energies; best shapes found; ±2 kJ/mol)

C=CC(=C=CCl)CCl  0
C#C/C(=C/CCl)CCl  2
C#CC(Cl)(C=C)CCl  22
C=CC1(CCl)C=C1Cl  85

CC1=NN(C)PCCC1C  0
C=CC(C)/C(C)=N\N(C)P  111
C=C[C@@H](C)[C@H](C)/N=[N+](/C)[PH-]  140
C=C1[N-][N+](C)(P)C(C)C1C  186

C/C(F)=C(/C)C=O  0
C/C(F)=C(\C)C=O  3
CC1=C(C)C(F)O1  88
CC1=COC1(C)F  92

O=CCCCc1ccc(F)cc1  0
FC1=C[C@@H]2OC=CCC[C@H]2C=C1  149
FC1=C[C@@H]2O[C@H]3CCCC2=C[C@@H]13  225